Computed reactant, transition state and product (gas phase, electronic energies; machine-learned potential, ±0.02 eV)

C=C([SiH2]C)C(C)=O → C=C=C(C)O[SiH2]C ([1,3] shift of a group)

17
reactant, positions in Å
C 0.526 -0.291 -1.308
C 0.007 -0.237 -0.072
Si -0.291 1.367 0.857
C 0.245 2.798 -0.216
C -0.377 -1.473 0.663
C -0.184 -2.828 0.032
O -0.853 -1.362 1.779
H 0.693 -1.227 -1.825
H 0.800 0.610 -1.843
H -1.725 1.490 1.178
H 0.492 1.357 2.107
H 0.044 3.742 0.289
H 1.313 2.756 -0.428
H -0.292 2.808 -1.164
H 0.843 -2.962 -0.301
H -0.439 -3.591 0.761
H -0.832 -2.929 -0.840

17
transition state, 1.60 eV above the reactant
C 0.634 -0.205 -1.829
C -0.092 -0.234 -0.707
Si -0.419 1.093 1.052
C 0.511 2.492 0.216
C -0.224 -1.225 0.265
C -0.528 -2.669 0.112
O -0.190 -0.697 1.444
H 1.287 -1.021 -2.127
H 0.644 0.671 -2.464
H -1.880 1.182 0.899
H -0.108 1.398 2.480
H 0.357 3.416 0.778
H 1.582 2.281 0.214
H 0.194 2.632 -0.817
H 0.335 -3.171 -0.328
H -0.775 -3.120 1.068
H -1.357 -2.790 -0.583

17
product, 0.17 eV relative to the reactant
C -0.519 0.177 -2.329
C -0.433 -0.462 -1.189
Si -0.193 1.150 1.380
C 1.322 1.961 0.684
C -0.350 -1.114 -0.051
C -0.438 -2.599 0.070
O -0.179 -0.494 1.162
H 0.360 0.385 -2.928
H -1.472 0.517 -2.713
H -1.412 1.711 0.766
H -0.245 1.305 2.843
H 1.328 3.020 0.946
H 2.225 1.506 1.094
H 1.354 1.877 -0.401
H 0.470 -2.986 0.532
H -1.279 -2.865 0.710
H -0.568 -3.058 -0.905

Bond lengths, start to saddle to product (Å; atoms in order): C2–Si3 1.88, 2.23, 3.04; Si3–O7 2.93, 1.85, 1.66